Isomers, calculated energies in kcal/mol (gas phase, no zero-point energy; best shapes found; from a machine-learned potential, ±0.7 kcal/mol)

C[C@@H]1[C@](C)(O)CO[C@@]1(C)F < C[C@H]1[C@@H](F)COC[C@@]1(C)O < C=C(F)[C@H](C)[C@](C)(O)CO
0.0, 8.8, 19.9